Loss of methanol, calculated (electronic energies, gas phase; products apart; closed-shell steps only; ±0.6 kcal/mol)

reaction energy, barrier in kcal/mol
CONC1=C(N(O)[SiH3])OCS1 | CO.N=C1SCO/C1=[N+](/[O-])[SiH3] | -25 | 8
CCCC(S)(C[SiH3])OC | CCCC(=S)C[SiH3].CO | 12 | 41
C=C(C)[C@](C)(Br)[C@@](C)(O)OC | C=C(C)C(C)(Br)C(C)=O.CO | 10 | 45
C=NN(C(=C)C)C(O)(Br)OC | C=NN(C(=C)C)C(=O)Br.CO | 7 | 50
CON(C)C1N(C)C12CC2 | C=NC1N(C)C12CC2.CO | -17 | 56
COC(C)(C)C[SiH3] | CC(C)=C[SiH3].CO | 17 | 62
CCC(/C=C(\C)O)OC | CC/C=C\C(C)=O.CO | 7 | 63
CCOC(=O)C(F)(NC)OC | CCOC(=O)/C(F)=N\C.CO | 20 | 64
CCC(/C=C(\C)O)OC | C/C=C/C=C(\C)O.CO | 13 | 69
CC=C=C(CO)OC | C=CC#CCO.CO | 21 | 73
C=NC(NC)C(=O)OC | C=NC(=C=O)NC.CO | 43 | 85
CC=C=C(CO)OC | CC=C=C=CO.CO | 24 | 85